Easiest reactions found, calculated (gas phase, electronic energies; relative to separate molecules; from a machine-learned potential, ±0.7 kcal/mol)

reaction, barrier, reaction energy (kcal/mol)
CCC=C=N.OC#C[SiH3]>>CCCC(=N)C([SiH3])=C=O  5.6  -68.0
CCC=C=N.OC#C[SiH3]>>CCC#CN/C(O)=C/[SiH3]  32.9  -32.2
C/N=C(\N=C=O)C1=CCC1>>C=CC(=C)/C(N=C=O)=N/C  35.8  -3.6
C/N=C(\N=C=O)C1=CCC1>>C=N/C(=N\C=O)C1=CCC1  41.1  19.8
C/N=C(\N=C=O)C1=CCC1>>CN/C(N=C=O)=C1\C=CC1  76.1  11.0
C/N=C(\N=C=O)C1=CCC1>>O=C1CNC(C2=CCC2)=N1  81.7  -9.6
C/N=C(\N=C=O)C1=CCC1>>C=NC1(C2=CCC2)N=C1O  96.4  50.2